Easiest reactions found, calculated (electronic energies, gas phase; relative to separate molecules; products in contact; from a machine-learned potential)

reactant: Cc1ccc(CN=C=S)cc1.O=[O+][O-]
product: C[C@@]12C=CC(CN=C=S)=C[C@@H]1OOO2
barrier: 10.8 ± 1.0 kcal/mol
reaction energy: -24.8 ± 1.0 kcal/mol

reactant: FCN=C=S.O=[O+][O-]
product: FC/N=C1/OOOS1
barrier: 16.8 ± 0.6 kcal/mol
reaction energy: -29.6 ± 0.6 kcal/mol

reactant: FCN=C=S.O=[O+][O-]
product: F/C=N/C#[S+].[O-]OO
barrier: 25.6 ± 2.1 kcal/mol
reaction energy: 13.3 ± 2.1 kcal/mol